Calculated reactions, lowest barriers found (gas phase, no zero-point energy; products apart; from a machine-learned potential, ±0.4 kcal/mol)

product, barrier, reaction energy (kcal/mol)

**S/C=C1\CN1**
C1NC12CS2	48.6	-4.7
CN=C=CS	52.1	-13.8
C[NH+]=C=C[S-]	58.4	4.7
S[C@@H]1[C@@H]2CN12	65.5	5.7
S=CC1=NC1.[H][H]	74.6	30.9  (loss of hydrogen)
S=CC1=CN1.[H][H]	79.1	59.4  (loss of hydrogen)
NCC#CS	81.3	-7.3